Calculated reactions, lowest barriers found (electronic energies, gas phase; products apart; closed-shell steps only)

reaction, barrier, reaction energy (kJ/mol)
CC(C=N)C(=S)C(=O)F>>C#N.C/C=C(/S)C(=O)F,133 ± 3,28 ± 3
CC(C=N)C(=S)C(=O)F>>C[C@@H]1C=N[C@](O)(F)C1=S,181 ± 3,-18 ± 3
CC(C=N)C(=S)C(=O)F>>CC1=C(C(=O)F)SNC1,212 ± 3,-35 ± 3
CC(C=N)C(=S)C(=O)F>>CC1[C-]2[S+]3NC1OC23F,235 ± 3,220 ± 3
CC(C=N)C(=S)C(=O)F>>CC1C=NC(=O)C1=S.F,239 ± 3,12 ± 3
CC(C=N)C(=S)C(=O)F>>C[C@@H]1C=N[C@]1(S)C(=O)F,304 ± 3,38 ± 3
CC1=CN2CN12>>CC1=NCN=C1,69 ± 9,-318 ± 2
CC1=CN2CN12>>CC12C=NN1C2,124 ± 2,-38 ± 2
CC1=CN2CN12>>CC1=NC=NC1,276 ± 3,-320 ± 2
CO/C(Cc1ccc(Cl)cc1)=N\CS(C)=O>>CO/C(Cc1ccc(Cl)cc1)=N\[CH-][S+](C)O,240 ± 5,111 ± 5
C/C=C(/OCCl)ONC>>C=N.CCC(=O)OCCl,67 ± 3,-186 ± 3
C/C=C(/OCCl)ONC>>C/C=C(/Cl)ONC.C=O,296 ± 3,70 ± 3